Loss of acetaldehyde: 11 computed examples (gas phase, electronic energies; products apart; closed-shell steps only; machine-learned potential)

(barrier, reaction energy; kcal/mol)
- C=COC(O)C/C(O)=C/C → C/C=C(\O)CC=O.CC=O: 33.4 ± 0.4, 4.2 ± 0.4
- CCOC(C)(C)C#CF → CC(C)=C=CF.CC=O: 37.8 ± 0.7, -10.3 ± 0.6
- C=C=C(C(O)=S)C(C)O → CC#CC(O)=S.CC=O: 45.1 ± 0.6, 15.7 ± 0.6
- C[C@@H](O)[C@H]1OCCC=C1Cl → CC=O.ClC1=COCCC1: 46.2 ± 0.7, 12.6 ± 0.7
- C=COC(O)C/C(O)=C/C → C/C=C(O)/C=C\O.CC=O: 52.2 ± 0.4, 6.6 ± 0.4
- CCO[C@@H](C(=N)[SiH3])[C@H](C)Cl → CC(Cl)/C=C(/N)[SiH3].CC=O: 53.9 ± 0.7, 6.0 ± 0.7
- C[C@@H](O)[C@H](C)C(C)(C)S → CC=O.CCC(C)(C)S: 86.2 ± 0.6, 11.2 ± 0.6
- C[C@@H](O)CO[C@@H]1CCN1 → CC=O.COC1CCN1: 88.8 ± 2.1, 18.9 ± 0.6
- C[C@@H](O)[C@H]1OCCC=C1Cl → CC=O.ClC1=CCCOC1: 89.1 ± 0.7, 15.3 ± 0.7
- CC(O)C(Cl)Cl → CC=O.ClCCl: 94.5 ± 0.4, 18.0 ± 0.4
- C[C@@H](O)C[C@@H](N)CC=O → CC(O)CC=N.CC=O: 99.3 ± 0.6, 19.4 ± 0.6